Loss of methanol, calculated barrier and reaction energy (gas phase, no zero-point energy; products apart; closed-shell steps only; ±0.6 kcal/mol)

barrier, reaction energy in kcal/mol
COCC[Si](Cl)(Br)OC#N | C=C[Si](Cl)(Br)OC#N.CO | 60 | 20
CCN(CC=N)OC | CC/N=C/C=N.CO | 54 | -18
COCC(Br)[Si](C)(C)C | C=C(Br)[Si](C)(C)C.CO | 65 | 15
COC1CCCC(=S)C1 | CO.S=C1C=CCCC1 | 58 | 13
CCN(CC=N)OC | C/C=N/CC=N.CO | 57 | -20
C#COCCCOC | C#COCC=C.CO | 70 | 19
COC(C=S)CO | CO.O/C=C/C=S | 75 | 6
COCC(Br)CO | C=C(Br)CO.CO | 74 | 19
CO[C@@H]1CN[C@H]1CCl | CO.ClCC1C=CN1 | 79 | 22
C=C=C(Cl)C(C)(N)OC | C=C=C(Cl)C(C)=N.CO | 54 | 12